Loss of methylamine, calculated reaction energy (gas phase, no zero-point energy; products apart; closed-shell steps only; machine-learned potential, ±0.6 kcal/mol)

reaction energy in kcal/mol
CCC(O)(CBr)NC | CCC(=O)CBr.CN | +13
CN[C@@H](O)[C@@]1(SN)CN1 | CN.NSC1(C=O)CN1 | +18
CCSNC | CC=S.CN | +13
C=CCN(CF)NC | C=C/C=N/CF.CN | -9
CN[Si@@H]1CNC[C@@]1(C)Br | CC1(Br)CNC=[SiH]1.CN | +61
C=C(N)C(S)(CN)OC | C=C(N)C(=S)OC.CN | +5
C/C(=C/O)C(S)CN | C/C(C=S)=C/O.CN | +12
COC(C)(N)C(C)(C)OCN | CC(=O)C(C)(C)OCN.CN | +6
CC(CN)/N=C(\CN)ON | C/C=N/C(=C/N)ON.CN | +29
CCC(O)(CN)CNCO | CCC(=O)CNCO.CN | +13
C=CC(=O)C(O)CN | C=CC(=O)C=O.CN | +23